Isomers, calculated energies in kcal/mol (electronic energies, gas phase; best shapes found; from a machine-learned potential, ±0.6 kcal/mol)

isomer,energy
C/C(=N\C(C)F)NCS,0.0
C/C(=N\CS)NC(C)F,1.9
C/C(NC[S-])=[NH+]/C(C)F,19.5

isomer,energy
C[C@H](N)[C@@H]1COC[C@H]1N,0.0
C=C(N)[C@@H](CO)[C@H](C)N,1.7
C[C@@H]1N[C@@](C)(N)[C@H]1CO,7.0
[CH-]=C([NH3+])[C@@H](CO)[C@H](C)N,74.4

isomer,energy
C=C(C)CC1=C(N)C=C(Cl)C1,0.0
C=C(C)CC1C=C(Cl)C=C1N,2.1
CC1(C)CC12C=C(Cl)C=C2N,6.5
C=C(C)CC12C[C-](Cl)C=C1[NH2+]2,65.9

isomer,energy
C[C@@H]1NC[C@@H](C)N1,0.0
C[C@@H]1NC[C@H](C)N1,0.0
CC/C=N/C(C)N,3.3
C/C=C/NC(C)N,7.5
C/C=C/[N-]C(C)[NH3+],54.9